Loss of ethylene, calculated (gas phase, electronic energies; products apart; closed-shell steps only; ±3 kJ/mol)

(barrier, reaction energy; kJ/mol)
C=C[C@H](CC)[C@](C)(O)F | C/C=C/C(C)(O)F.C=C | 256 | 106
CCC(C)(C=O)CBr | C/C(=C\O)CBr.C=C | 259 | 140
CCC(C)/C(N)=N/CCO | C/C=C(/N)NCCO.C=C | 260 | 160
CC[C@H](N=C=O)[C@@H](C)N | C=C.CC(N)/C=N/C=O | 306 | 184
CCCC(NCl)=C(C)C | C=C.C=C(NCl)C(C)C | 251 | 115
CCC(C)/C(C)=C\P | C/C=C(/C)CP.C=C | 270 | 110